Calculated reactions (electronic energies, gas phase; from a machine-learned potential)

O=C1[C@@H]2C[C@@H](F)[C@H]1O2
→ O=C=CCC(F)C=O: activation energy 42.1 ± 2.1 kcal/mol
→ O=C=CC(F)CC=O: activation energy 44.4 ± 2.1 kcal/mol
→ F.O=C1[C@@H]2C=C[C@H]1O2: activation energy 66.9 ± 0.6 kcal/mol

NCOC1CCCSCC1=S
→ C=C(S)C(CCC=S)OCN: activation energy 46.2 ± 0.8 kcal/mol
→ C=N.OC1CCCSCC1=S: activation energy 54.1 ± 0.8 kcal/mol
→ C1CSC[C@@H]2SNCO[C@@H]2C1: activation energy 65.1 ± 0.8 kcal/mol
→ NCO/C=C/CCSCC=S: activation energy 65.1 ± 2.2 kcal/mol
→ CSCCCC1OCNC1=S: activation energy 99.9 ± 0.8 kcal/mol